Lowest calculated barriers found (gas phase, no zero-point energy; products apart; closed-shell steps only; machine-learned potential, ±0.4 kcal/mol)

Reactions of CC(Cl)NCCl
  C/C=N/CCl.Cl   barrier 26.8 kcal/mol; ΔE = 17.4 kcal/mol
  C/C=N\CCl.Cl   barrier 28.4 kcal/mol; ΔE = 20.0 kcal/mol
  C=NC(C)Cl.Cl   barrier 30.3 kcal/mol; ΔE = 16.4 kcal/mol
  C=CNCCl.Cl   barrier 78.5 kcal/mol; ΔE = 18.6 kcal/mol

---

Reactions of O=C[C@H]1C[C@@H]1/C=C/CF
  C=C/C=C1\CC1C=O.F   barrier 83.3 kcal/mol; ΔE = 18.6 kcal/mol
  CC(C=O)/C=C/C=C/F   barrier 87.0 kcal/mol; ΔE = -7.2 kcal/mol